Easiest reactions found, calculated (gas phase, no zero-point energy)

CC(=C=C=O)C=N
- C=C1C(=C=O)C1N: activation energy 47 ± 1 kcal/mol; ΔE = 19 ± 1 kcal/mol
- CC1=CNC1=C=O: activation energy 48 ± 1 kcal/mol; ΔE = 17 ± 1 kcal/mol
- CC1=CN[C]C1=O: activation energy 68 ± 1 kcal/mol; ΔE = 12 ± 1 kcal/mol
- CC1=C=C(O)N=C1: activation energy 72 ± 2 kcal/mol; ΔE = 37 ± 2 kcal/mol
- C=C(C#CO)C=N: activation energy 82 ± 1 kcal/mol; ΔE = 19 ± 1 kcal/mol
- CC(=C=N)C#CO: activation energy 91 ± 1 kcal/mol; ΔE = 27 ± 1 kcal/mol
- CC1=CC(=O)N=C1: activation energy 99 ± 1 kcal/mol; ΔE = -32 ± 1 kcal/mol

* * *

CC1C(=O)C=C1N
- C/C=C(\N)C=C=O: activation energy 26 ± 1 kcal/mol; ΔE = 7 ± 1 kcal/mol
- CC1C(=N)CC1=O: activation energy 78 ± 1 kcal/mol; ΔE = 7 ± 1 kcal/mol
- CCC(=O)C=C=N: activation energy 87 ± 1 kcal/mol; ΔE = 5 ± 1 kcal/mol
- CC1=C(O)C=C1N: activation energy 88 ± 1 kcal/mol; ΔE = 52 ± 1 kcal/mol
- CC1C(=N)C=C1O: activation energy 92 ± 1 kcal/mol; ΔE = 15 ± 1 kcal/mol
- CC1=C(N)CC1=O: activation energy 96 ± 1 kcal/mol; ΔE = -2 ± 1 kcal/mol